Isomers, calculated energies in kcal/mol (gas phase, electronic energies; best shapes found)

NC(=S)CCS < N=C(S)CCS < NC1(S)CCS1 < N/C(S)=C\CS < N/C(S)=C/CS < [NH3+]C1([S-])CCS1
0.0, 12.0 ± 0.4, 14.3 ± 0.4, 16.0 ± 0.4, 16.1 ± 0.4, 37.8 ± 0.4

CN1[C@H](CN)CC[C@@]1(C)N < CCC(CN)N(C)C(C)=N < CNC(C)(N)CC/C=C\N < C=NC(C)(N)CCCCN < C=C(N)CCC(CN)NC
0.0, 6.0 ± 0.7, 11.2 ± 0.7, 12.4 ± 0.7, 13.8 ± 0.7

C=C1CC(=O)[C@H]2C[C@@H]12 < C1=C[C@]23CO[C@@]2(C1)C3 < C1=C[C@]23C[C@@]2(C1)CO3 < C1=C2COC(=CC1)C2 < C1[C@H]2[C@@H]1[C@]13C[C@]21CO3
0.0, 43.7 ± 0.3, 44.0 ± 0.3, 78.3 ± 0.3, 80.5 ± 0.4

C=NCCC(=O)Cl < ClC1=CCNCO1 < Cl/C=C1/CNCO1 < C=CC(Cl)OC=N
0.0, 7.5 ± 0.5, 11.4 ± 0.5, 12.3 ± 0.5

CCON1CC(=O)N[SiH2]1 < CCO/N=C/C(=O)N[SiH3] < CCO/N=C/C(O)=N\[SiH3] < CCON=C=C(O)N[SiH3]
0.0, 16.9 ± 0.6, 32.1 ± 0.6, 64.4 ± 0.6

C[C@H]1CC[C@@H](N)CS1 < CCC(C)S/C=C\N < CSC(C)CCC=N < CCC(C)SCC=N < C/C=C/CC(N)CS < CCCCC(N)C=S
0.0, 15.2 ± 0.6, 17.4 ± 0.6, 17.8 ± 0.6, 20.5 ± 0.6, 21.5 ± 0.6

C[C@H]1C[C@H](N)[C@@H](C)C1=O < CCC[C@@H]1NC(=O)[C@@H]1C < CC1=C(O)[C@H](C)[C@@H](N)C1 < CC(C)C(=O)C(C)C=N < CCC(N)CC(C)=C=O < C/C=C(/O)C(C)CC=N < C[C@H]1C[C@@H]2N[C@@]1(O)[C@@H]2C
0.0, 6.7 ± 0.6, 10.4 ± 0.6, 13.3 ± 0.6, 25.0 ± 0.6, 25.8 ± 0.6, 26.7 ± 0.6

CCC#CC(C)(C)CC < CCC#CCC(C)CC < CC/C=C1/CC1(C)CC
0.0, 1.3 ± 0.4, 6.3 ± 0.4

CC/C=N\C=N\C(=O)F < C=C/N=C\N(C)C(=O)F < C/N=C/N=C\CC(=O)F
0.0, 3.6 ± 0.6, 7.0 ± 0.6

O=C1NCCC1CF < O=C=NCCCCF < OC1=NCCC1CF < OC1=C(CF)CCN1 < O[C@]12NC[C@H]1[C@H]2CF
0.0, 12.2 ± 0.6, 12.5 ± 0.6, 25.5 ± 0.6, 61.0 ± 0.6